Isomers, calculated energies in kcal/mol (gas phase, no zero-point energy; best shapes found; from a machine-learned potential)

isomer,energy
COC(Cl)/C=C1\C=NN1,0.0
CO/C(Cl)=C\C1=CNN1,4.1 ± 0.6
COC(Cl)C=C=CN=N,6.2 ± 0.6
COC(Cl)CC1=CN=N1,30.4 ± 0.7

isomer,energy
CC1(C)C(=N)N=CC1=O,0.0
CC(C)(C#N)C(=O)C=N,7.9 ± 0.6
CC1(C)C(=N)N=C=C1O,71.3 ± 2.1

isomer,energy
COC(=O)C(C)CCl,0.0
CCC(Cl)C(=O)OC,2.3 ± 0.6
CCC(OC)C(=O)Cl,15.0 ± 0.6
C/C=C/C(O)(Cl)OC,25.0 ± 0.6
CC/C(Cl)=C(\O)OC,30.0 ± 0.6

isomer,energy
O=C/N=C1\CCCO1,0.0
O=C/N=C1/CCCO1,1.3 ± 0.6
C=C1N=C(O)C(C)O1,3.7 ± 0.6
C=C(N=C=O)OCC,8.1 ± 0.6
CCOC1=NC(=O)C1,15.4 ± 0.6

isomer,energy
C=C(CC[O-])c1ccc(F)cc1,0.0
Fc1ccc([C-]2CCOC2)cc1,2.6 ± 0.8
[CH2-]/C(=C/CO)c1ccc(F)cc1,4.9 ± 0.8
C=C(CCO)c1[c-]cc(F)cc1,5.9 ± 0.8
C=C1CCOC2C=C(F)[CH-]C=C12,7.3 ± 0.8
[CH-]=C(CCO)c1ccc(F)cc1,13.6 ± 0.8
C=C(C[CH-]O)c1ccc(F)cc1,34.2 ± 0.8

isomer,energy
CCCCC[SiH2]Cl,0.0
CCC(Cl)CC[SiH3],35.0 ± 0.5
CCCC(Cl)C[SiH3],35.7 ± 0.5
CC[C@@H](Cl)[C@@H](C)[SiH3],37.5 ± 0.5
CCC([SiH3])(Cl)CC,37.7 ± 0.5